Computed reactions and their energies (gas phase, electronic energies; reactants and products apart; closed-shell steps only; ±0.8 kcal/mol)

{"reactant": "BrC1=C[C@@H]2O[C@H]12.N=C=C(N)O", "reactions_kcal_mol": [{"product": "N=C(C(N)=O)[C@@H]1[C@@H](Br)[C@H]2O[C@H]21", "reaction_energy": -85.4, "type": "addition"}, {"product": "N=C1[C@H]2C(Br)=C[C@H]2O[C@@]1(N)O", "reaction_energy": -92.7}, {"product": "N=C(O)C(=N)[C@@H]1[C@@H](Br)[C@H]2O[C@H]21", "reaction_energy": -69.3, "type": "addition"}]}

{"reactant": "C=C1C[C@@H]2O[C@H]12.CC1=CCN1O", "reactions_kcal_mol": [{"product": "CC1=CCN1OC[C@H]1C[C@@H]2O[C@H]12", "reaction_energy": -19.6, "type": "addition"}]}

{"reactant": "BO.O=C(CCF)OO", "reactions_kcal_mol": [{"product": "OBOC(CCF)OO", "reaction_energy": -37.9, "type": "addition"}, {"product": "O[BH-]1OOC(CCF)=[O+]1.[H][H]", "reaction_energy": -20.2}, {"product": "CCC(=O)OO.OBF", "reaction_energy": -57.5}]}